Isomers by computed energy, kJ/mol (gas phase, electronic energies; best shapes found; ±3 kJ/mol)

| isomer | energy |
|---|---|
| C=C[C@@](O)(NC)[C@H](C)O | 0 |
| CNC1(O)[C@H](C)O[C@H]1C | 25 |
| C=[C-][C@@](O)([NH2+]C)[C@H](C)O | 241 |